Isomers by computed energy, kcal/mol (electronic energies, gas phase; best shapes found; from a machine-learned potential)

CC1(N)CCN(N)C1 < CCN(N)CC(C)=N < C=C(N)CN(N)CC < CCN1CC(C)(N)N1 < [CH-]=C([NH3+])CN(N)CC
0.0, 9.1 ± 0.6, 10.0 ± 0.6, 18.2 ± 0.6, 87.6 ± 0.6

C=N[SiH2]C(=N)CC#N < CN1N=C(CC#N)[SiH2]1 < C[N+]1=NC(CC#N)[SiH-]1 < CN1NC(CC#N)=[SiH]1
0.0, 22.1 ± 0.6, 39.1 ± 0.6, 48.9 ± 0.6

C=C=CNSC=C < C#C[C@H]1NS[C@@H]1C < CC1S[NH+]2C=[C-]C12
0.0, 0.7 ± 0.5, 51.6 ± 0.5

CCN1C(=S)SNC/C1=N\O < CCN1C(=S)SNCC1N=O < [O-][NH+]1CCN2C(=S)SNCC21 < CCN(C(=S)S)C(C=N)N=O < CCN1C(=S)S[NH+]=CC1N[O-] < CC/N=C1/SNC/C=N/OS1 < CCN(C#[S+])C(CN[S-])N=O
0.0, 19.6 ± 0.8, 21.7 ± 0.8, 30.0 ± 0.8, 49.1 ± 0.8, 53.8 ± 0.8, 75.6 ± 2.1